Calculated reactions, lowest barriers found (gas phase, electronic energies; reactants and products apart)

Reactions of N/C=C/C1=CCCC1

| product | barrier (eV) | reaction energy (eV) | kind |
|---|---|---|---|
| N[C@@H]1C=C2CCC[C@H]21 | 1.98 ± 0.02 | 1.13 ± 0.03 | ring closure (ring of 4) |
| N=CCC1=CCCC1 | 2.92 ± 0.02 | 0.14 ± 0.02 | [1,3] hydrogen shift |
| C1=C(C2CN2)CCC1 | 3.32 ± 0.09 | 0.82 ± 0.02 |  |
| N/C=C/[C@H]1[C@H]2CC[C@@H]12 | 3.74 ± 0.09 | 1.57 ± 0.02 |  |

Reactions of CCSS/C(N)=C/N

| product | barrier (eV) | reaction energy (eV) | kind |
|---|---|---|---|
| CC=S.NCC(N)=S | 1.65 ± 0.02 | 0.66 ± 0.02 |  |
| CCS.N=CC(N)=S | 2.19 ± 0.02 | 0.47 ± 0.02 |  |

Reactions of CB(C)C1=CC1O

| product | barrier (eV) | reaction energy (eV) | kind |
|---|---|---|---|
| C[B-](C)=C=CC=[OH+] | 0.93 ± 0.02 | 0.32 ± 0.02 | ring opening |
| C#C[B-](C)(C)C=[OH+] | 1.03 ± 0.02 | 0.30 ± 0.02 |  |
| C=C(C=O)B(C)C | 1.77 ± 0.02 | -1.47 ± 0.02 |  |
| CB(C)C1(O)C=C1 | 2.39 ± 0.02 | 0.30 ± 0.02 | [1,3] shift of a group |

Reactions of C=C(C)O[C@@]1(C)C=N[C@H]1C

| product | barrier (eV) | reaction energy (eV) | kind |
|---|---|---|---|
| C=C(C)O/C(C)=C/N=C\C | 1.72 ± 0.03 | -0.31 ± 0.03 | ring opening |
| C=C(C)O/C(C)=C\N=C\C | 1.85 ± 0.03 | -0.37 ± 0.03 | ring opening |
| C=C1C=NC1C.CC(C)=O | 2.07 ± 0.03 | 0.24 ± 0.03 | loss of acetone |
| CC(=O)CN1C=C(C)C1C | 2.23 ± 0.03 | -0.25 ± 0.03 | [3,3] sigmatropic shift |
| C=CC(C)(C=N)OC(=C)C | 3.38 ± 0.03 | -0.24 ± 0.03 |  |

Reactions of C[Si](C)(Cl)CCC(=O)O.NO

| product | barrier (eV) | reaction energy (eV) | kind |
|---|---|---|---|
| C[Si](C)(Cl)CCC(O)(O)ON | 1.64 ± 0.03 | -0.10 ± 0.03 | addition |
| C.C[Si](Cl)(CCC(=O)O)ON | 2.30 ± 0.03 | -1.07 ± 0.03 |  |
| CC[Si](C)(C)Cl.NOC(=O)O | 3.51 ± 0.03 | -0.05 ± 0.03 |  |

Reactions of BC.C#CC[Si](C)(C)Cl

| product | barrier (eV) | reaction energy (eV) | kind |
|---|---|---|---|
| CB/C=C/C[Si](C)(C)Cl | -0.05 ± 0.03 | -2.21 ± 0.03 | addition |
| C=C(BC)C[Si](C)(C)Cl | 0.01 ± 0.03 | -2.09 ± 0.03 | addition |
| C#CC[SiH](C)C.CBCl | 0.69 ± 0.03 | 0.11 ± 0.03 |  |
| B/C(=C\C)C[Si](C)(C)Cl | 0.79 ± 0.03 | -1.64 ± 0.03 |  |
| C#CC[Si](C)(Cl)CBC.[H][H] | 1.05 ± 0.03 | -0.09 ± 0.03 |  |
| B/C=C(/C)C[Si](C)(C)Cl | 1.77 ± 0.03 | -1.79 ± 0.03 |  |

Reactions of C=CO.C[Si](C)(Cl)CC(F)(F)F

| product | barrier (eV) | reaction energy (eV) | kind |
|---|---|---|---|
| C=CO[Si](C)(C)Cl.CC(F)(F)F | 2.28 ± 0.04 | -1.12 ± 0.04 |  |
| C[C@@H](O)C[Si@@](C)(Cl)CC(F)(F)F | 3.17 ± 0.04 | -0.91 ± 0.04 | addition |
| C[Si](C)(Cl)C(CCO)C(F)(F)F | 3.83 ± 0.04 | -0.75 ± 0.04 | addition |
| C[Si](Cl)(CCCO)CC(F)(F)F | 4.10 ± 0.04 | -0.74 ± 0.04 | addition |

Reactions of C#CC[Si](C)(C)Cl.CO

| product | barrier (eV) | reaction energy (eV) | kind |
|---|---|---|---|
| C=C=C.CO[Si](C)(C)Cl | 1.53 ± 0.03 | -1.06 ± 0.03 |  |
| C.C#CC[Si](C)(Cl)OC | 1.81 ± 0.03 | -1.14 ± 0.03 |  |
| CO/C=C/C[Si](C)(C)Cl | 2.28 ± 0.03 | -1.30 ± 0.03 | addition |